Calculated reactions, lowest barriers found (electronic energies, gas phase; products apart; from a machine-learned potential, ±2 kJ/mol)

Reactant: CC(N)(O)OCC=O
Product: C[C@]1(O)N[C@H](O)CO1
Barrier: 140 kJ/mol
Reaction energy: -32 kJ/mol

Reactant: CC(N)(O)OCC=O
Product: CC(N)=O.O=CCO
Barrier: 146 kJ/mol
Reaction energy: -8 kJ/mol

Reactant: CC(N)(O)OCC=O
Product: C[C@]1(N)OC[C@H](O)O1
Barrier: 165 kJ/mol
Reaction energy: -25 kJ/mol

Reactant: CC(N)(O)OCC=O
Product: CC(=O)OCC=O.N
Barrier: 169 kJ/mol
Reaction energy: -9 kJ/mol

Reactant: CC(N)(O)OCC=O
Product: CC(=N)O.O=CCO
Barrier: 182 kJ/mol
Reaction energy: +37 kJ/mol

Reactant: CC(N)(O)OCC=O
Product: CC(=N)OCC=O.O
Barrier: 220 kJ/mol
Reaction energy: +36 kJ/mol

Reactant: CC(N)(O)OCC=O
Product: CC(N)(O)O/C=C/O
Barrier: 308 kJ/mol
Reaction energy: +44 kJ/mol

Reactant: C#C[C@H](O)[C@H](O)Cl
Product: C#CC(O)C=O.Cl
Barrier: 165 kJ/mol
Reaction energy: +56 kJ/mol

Reactant: C#C[C@H](O)[C@H](O)Cl
Product: C=C=CO.O=CCl
Barrier: 190 kJ/mol
Reaction energy: +53 kJ/mol

Reactant: C#C[C@H](O)[C@H](O)Cl
Product: O[C@H]1/C(=C/Cl)[C@H]1O
Barrier: 236 kJ/mol
Reaction energy: +51 kJ/mol

Reactant: C#C[C@H](O)[C@H](O)Cl
Product: C=C1O[C@@H]1[C@H](O)Cl
Barrier: 317 kJ/mol
Reaction energy: +21 kJ/mol

Reactant: C#C[C@H](O)[C@H](O)Cl
Product: OC=C=CC(O)Cl
Barrier: 317 kJ/mol
Reaction energy: 0 kJ/mol

Reactant: C#C[C@H](O)[C@H](O)Cl
Product: C=C1O[C@H](Cl)[C@H]1O
Barrier: 322 kJ/mol
Reaction energy: -19 kJ/mol

Reactant: C#C[C@H](O)[C@H](O)Cl
Product: C#CCO.O=CCl
Barrier: 380 kJ/mol
Reaction energy: +66 kJ/mol

Reactant: C#C[C@H](O)[C@H](O)Cl
Product: C#C.O=CC(O)Cl
Barrier: 382 kJ/mol
Reaction energy: +76 kJ/mol